Isomers by computed energy, kJ/mol (electronic energies, gas phase; best shapes found)

| isomer | energy |
|---|---|
| NNSC(=O)C1=CSCN1 | 0 |
| C=[NH+]/C(=C\[S-])C(=O)SNN | 58 ± 3 |
| N=[NH+]S/C([O-])=C1\CSCN1 | 161 ± 9 |

| isomer | energy |
|---|---|
| CC(C)=C(Cl)C(N)=O | 0 |
| CC1(C)OC(N)=C1Cl | 145 ± 2 |
| CC(C)(O)C(Cl)=C=N | 151 ± 2 |

| isomer | energy |
|---|---|
| NC1=CSC/C1=C\Cl | 0 |
| N=C1CSC/C1=C\Cl | 8 ± 2 |
| N/C(C=S)=C1/CC1Cl | 137 ± 2 |
| [NH-]C1=C(CCl)C[S+]=C1 | 163 ± 9 |
| NC1=C2CS[C@H]1[C@H]2Cl | 286 ± 2 |

| isomer | energy |
|---|---|
| CON(C)C1BO1 | 0 |
| CO/[N+](C)=C1/[BH2-]O1 | 15 ± 2 |
| B=C(O)N(C)OC | 211 ± 2 |

| isomer | energy |
|---|---|
| CC1OC=CC1=S | 0 |
| C[C@]12C=CO[C@H]1S2 | 45 ± 2 |
| C/C(C=S)=C/C=O | 52 ± 2 |

| isomer | energy |
|---|---|
| CC(C)C(=O)[SiH3] | 0 |
| CC(C)=C(O)[SiH3] | 19 ± 2 |
| CC(C)C(O)=[SiH2] | 111 ± 2 |